Loss of acetaldehyde: 12 computed examples (gas phase, electronic energies; products apart; closed-shell steps only; machine-learned potential)

barrier, reaction energy in eV
C=CO[C]C(=N)N | CC=O.NC1=C=N1 | 1.95 ± 0.02 | 0.15 ± 0.02
C=COC(C)(CC)C(=C)OC | C=C(OC)/C(C)=C/C.CC=O | 2.00 ± 0.02 | 0.14 ± 0.02
C[C@H](O)[C@@]1([C@H](C)Br)CO1 | CC=O.C[C@H](Br)[C@@H]1CO1 | 3.73 ± 0.03 | 0.77 ± 0.03
CC(O)N=C1CC1 | CC=O.CCC#N | 1.55 ± 0.02 | -1.17 ± 0.02
CC(O)[SiH2]/N=C/O | CC=O.OCN=[SiH2] | 2.98 ± 0.02 | 2.30 ± 0.02
CC[C@H](O)C(=C=CN)[C@@H](C)O | CC=O.CCC(O)C=C=CN | 3.72 ± 0.03 | 0.71 ± 0.03
CC(O)N=C1CC1 | CC=O.N=C1CC1 | 1.98 ± 0.02 | 0.61 ± 0.02
CONCCC(C)O | CC=O.CCNOC | 4.01 ± 0.02 | 0.64 ± 0.02
CCOC(C)=C=CN | CC#CCN.CC=O | 2.18 ± 0.03 | 0.48 ± 0.02
CC(O)C(=C=O)PCPO | CC=O.O=C=CPCPO | 2.68 ± 0.03 | 0.64 ± 0.03
C=C(CO)COCC | C=C(C)CO.CC=O | 2.05 ± 0.01 | 0.14 ± 0.01
C=CC(=O)OCC(C)O | C=CC(=O)OC.CC=O | 4.15 ± 0.02 | 0.70 ± 0.02